[1,3] hydrogen shift, calculated (gas phase, electronic energies; closed-shell steps only)

(reaction energy, barrier; kJ/mol)
NO[SiH2]/C(=C/CS)C(=O)S | NO[SiH2]/C(=C/CS)C(O)=S | 1 ± 3 | 132 ± 3
C=N[C@H](S)[C@@H]1NO1 | C=[NH+][C@H]([S-])[C@@H]1NO1 | 76 ± 2 | 159 ± 2
C=C(/C=C/NC(C)=O)C(F)F | C=C(/C=C/N=C(\C)O)C(F)F | 46 ± 3 | 195 ± 3
C=C(S)/C=C/COC | COC/C=C/C(C)=S | -19 ± 2 | 220 ± 2
C=C(S)/C(N)=C\CO | CC(=S)/C(N)=C\CO | -12 ± 2 | 232 ± 2
C=C[C@H](N)C(=S)[C@@H](C)N | C=CC(N)/C(S)=C(/C)N | -15 ± 3 | 237 ± 3
NC1=NCC1(N)S | N=C1NCC1(N)S | 0 ± 2 | 257 ± 2
C=CC(OC(=O)CC=O)C(=O)O | C=CC(OC(=O)/C=C/O)C(=O)O | 14 ± 2 | 266 ± 2
C[SiH2]/C(C)=N\SC(C)SC | C=C(NSC(C)SC)[SiH2]C | 15 ± 3 | 268 ± 3
C=CC(OC(C)=O)S(C)(=O)=O | C=CC(OC(C)=O)=S(C)(=O)O | 177 ± 3 | 274 ± 3
C=C(/C=C\Cl)C(C)=O | C=C(O)C(=C)/C=C\Cl | 37 ± 2 | 275 ± 2
N=C1C=C/C1=C/N | N=CC1C=CC1=N | 9 ± 2 | 275 ± 2
C=C(/C=C/CN)N(C)C | [CH-]=C(/C=C/CN)[NH+](C)C | 256 ± 3 | 278 ± 3
CCOCC(=O)C(C)C | CCO/C=C(/O)C(C)C | 47 ± 2 | 290 ± 2
C=CCOC(=O)COc1ccccc1 | C=CCO/C(O)=C\Oc1ccccc1 | 116 ± 2 | 305 ± 2
CNP(C)C(=O)CO | CNP(C)/C(O)=C\O | 44 ± 2 | 305 ± 2
C[C@H]1CNC(=O)[C@H](C)C1 | CC1=C(O)NCC(C)C1 | 91 ± 3 | 310 ± 3
C=CCOC(=O)CC(C)C | C=CCO/C(O)=C\C(C)C | 124 ± 2 | 311 ± 2
C=CCOC(=O)CC | C=CCO/C(O)=C\C | 122 ± 1 | 312 ± 1
C=CC(N)OC(=O)CCCl | C=CC(N)O/C(O)=C\CCl | 106 ± 3 | 316 ± 3
C=CC(C=O)OC(C)=O | C=CC(C=O)OC(=C)O | 116 ± 2 | 317 ± 2
C=C(/C=C/CC)OC(C)=O | C=C(O)OC(=C)/C=C/CC | 102 ± 2 | 320 ± 2
C/C(N)=C/N1CCCCS1 | C=C([NH3+])[CH-]N1CCCCS1 | 243 ± 3 | 323 ± 3
C=CC(O)OC(=O)CCOC | C=CC(O)O/C(O)=C/COC | 101 ± 2 | 332 ± 2
C=C(/C=C/CCl)SC | C=C(/[C-]=C/CCl)[SH+]C | 347 ± 2 | 350 ± 2